Calculated start, saddle point and product (electronic energies, gas phase; ±1.8 kJ/mol)

CS[C@@]12C[Si@@H]1N2 → CSC1C[Si-]=[NH+]1

13
reactant, positions in Å
C 0.462 0.899 -1.875
S -0.096 -0.722 -1.343
C -0.571 -0.392 0.300
C -0.556 -1.434 1.262
Si 0.715 0.095 1.906
N -0.638 0.900 0.786
H 0.632 0.821 -2.945
H 1.387 1.161 -1.366
H -0.301 1.640 -1.663
H -0.242 -2.424 0.956
H -1.306 -1.402 2.043
H 1.744 -0.006 0.813
H -1.405 0.995 1.445

13
transition state, 67 kJ/mol above the reactant
C 0.546 0.976 -1.869
S -0.241 -0.570 -1.394
C -0.273 -0.335 0.354
C -0.491 -1.412 1.335
Si 0.698 0.009 2.054
N -0.564 0.910 0.991
H 0.549 1.007 -2.955
H 1.571 1.003 -1.501
H -0.017 1.813 -1.466
H -0.145 -2.409 1.082
H -1.469 -1.379 1.804
H 1.168 -0.192 0.531
H -1.480 0.842 1.429

13
product, -91 kJ/mol relative to the reactant
C -0.650 0.912 -1.869
S -0.968 -0.536 -0.844
C 0.367 -0.340 0.357
C 0.313 -1.434 1.439
Si 0.208 -0.025 2.767
N 0.246 0.796 1.261
H -1.370 0.892 -2.684
H 0.355 0.878 -2.285
H -0.793 1.832 -1.306
H 1.185 -2.085 1.452
H -0.581 -2.056 1.371
H 1.309 -0.320 -0.197
H 0.230 1.748 0.932

Bond lengths, start to saddle to product (Å; atoms in order): C3–Si5 2.11, 1.99, 2.44; Si5–H12 1.50, 1.61, 3.18; C3–H12 2.40, 1.46, 1.09